Computed reactions and barriers (gas phase, no zero-point energy; reactants and products apart; closed-shell steps only)

reactant: FC1C[NH:1]1.O[CH:3]=[CH2:2]
product: O[C@H:3]([N:1]1C[C@@H]1F)[CH3:2]
bonds: broken N1–H4; formed N1–C3, H4–C2
reaction energy: -100 ± 2 kJ/mol
barrier: 223 ± 2 kJ/mol

reactant: FC1C[NH:1]1.O[CH:3]=[CH2:2]
product: O[CH2:3][CH2:2][N:1]1CC1F
bonds: broken N1–H4; formed N1–C2, H4–C3
reaction energy: -67 ± 2 kJ/mol
barrier: 285 ± 2 kJ/mol

* * *

reactant: CC(C)[CH:2]1N[CH2:1]1.F[B:3](F)F
product: CC(C)/[CH:2]=[NH+]/[CH2:1][B-:3](F)(F)F
bonds: broken C1–C2; formed C1–B3
reaction energy: -37 ± 3 kJ/mol
barrier: 139 ± 3 kJ/mol

* * *

reactant: C(C[OH:1])C1CN1.C[N+](=[CH2:2])[O-:3]
product: CN([CH2:2][O:1]CCC1CN1)[OH:3]
bonds: broken O1–H4; formed O1–C2, H4–O3
reaction energy: -51 ± 3 kJ/mol
barrier: 115 ± 3 kJ/mol

reactant: C[N+](=[CH2:3])[O-:4].OCC[CH:2]1C[NH:1]1
product: CN1[CH2:3][NH:1]C[CH:2](CCO)[O:4]1
bonds: broken N1–C2; formed N1–C3, C2–O4
reaction energy: -155 ± 3 kJ/mol
barrier: 168 ± 3 kJ/mol

reactant: C[N+](=[CH2:2])[O-:3].OC[CH2:1]C1CN1
product: CN([CH2:2][C@H:1](CO)[C@@H]1CN1)[OH:3]
bonds: broken C1–H4; formed C1–C2, H4–O3
reaction energy: -88 ± 3 kJ/mol
barrier: 196 ± 3 kJ/mol

reactant: C[N+](=[CH2:3])[O-:4].OCCC1[CH2:1][NH:2]1
product: CN1[CH2:3][NH:2]C(CCO)[CH2:1][O:4]1
bonds: broken C1–N2; formed C1–O4, N2–C3
reaction energy: -162 ± 3 kJ/mol
barrier: 235 ± 3 kJ/mol

* * *

reactant: OCC1C[NH:1]1.[CH:2]#[N:3]
product: OCC1C[N:1]1[CH:2]=[NH:3]
bonds: broken N1–H4; formed N1–C2, H4–N3
reaction energy: -54 ± 2 kJ/mol
barrier: 226 ± 2 kJ/mol

reactant: C1NC1C[OH:1].[CH:2]#[N:3]
product: C1NC1C[O:1][CH:2]=[NH:3]
bonds: broken O1–H4; formed O1–C2, H4–N3
reaction energy: -48 ± 2 kJ/mol
barrier: 234 ± 2 kJ/mol

reactant: C#[N:2].OCC1C[NH:1]1
product: [CH][NH:2][N:1]1CC1CO
bonds: broken N1–H3; formed N1–N2, H3–N2
reaction energy: +221 ± 2 kJ/mol
barrier: 338 ± 2 kJ/mol

* * *

reactant: C(C=[CH2:3])=[CH2:2].OC[CH:1]1CN1
product: OC[C:1]1([CH2:3]/C=C\[CH3:2])CN1
bonds: broken C1–H4; formed C1–C3, H4–C2
reaction energy: -101 ± 3 kJ/mol
barrier: 236 ± 9 kJ/mol

reactant: C1NC1C[OH:1].C=C[CH:3]=[CH2:2]
product: C=C[CH2:3][CH2:2][O:1]CC1CN1
bonds: broken O1–H4; formed O1–C2, H4–C3
reaction energy: -42 ± 3 kJ/mol
barrier: 245 ± 3 kJ/mol

reactant: C(C=[CH2:3])=[CH2:2].OCC1N[CH2:1]1
product: OC[C@H]1N[C@@H:1]1[CH2:3]/C=C\[CH3:2]
bonds: broken C1–H4; formed C1–C3, H4–C2
reaction energy: -96 ± 3 kJ/mol
barrier: 254 ± 3 kJ/mol

* * *

reactant: Cl[C@@H]1C[C@H]1C([OH:1])=[S:2]
product: Cl[C@@H]1C[C@H]1C(=[O:1])[SH:2]
bonds: broken O1–H3; formed S2–H3
reaction energy: -11 ± 2 kJ/mol
barrier: 119 ± 2 kJ/mol

reactant: OC(=[S:1])[C@@H:2]1[CH2:3][C@H:4]1Cl
product: O/C([SH:1])=[CH:2]/[CH:3]=[CH:4]/Cl
bonds: broken C2–C4, C3–H5; formed S1–H5
reaction energy: +24 ± 2 kJ/mol
barrier: 212 ± 9 kJ/mol

reactant: OC(=S)[C@@H:1]1[CH2:2][C@H:3]1[Cl:4]
product: OC(=S)/[CH:1]=[CH:3]/[CH2:2][Cl:4]
bonds: broken C1–C2, C3–Cl4; formed C2–Cl4
reaction energy: -33 ± 2 kJ/mol
barrier: 242 ± 9 kJ/mol

reactant: Cl[C@@H:4]1C[C@H:3]1C([OH:1])=[S:2]
product: Cl[CH2:4]C[CH:3]1C(=[O:1])[S:2]1
bonds: broken O1–H5, C3–C4; formed S2–C3, C4–H5
reaction energy: -4 ± 2 kJ/mol
barrier: 256 ± 2 kJ/mol

* * *

reactant: C[C@H]1[C@H:4](/C(C[OH:3])=[CH:2]/[BH2:1])[C@:5]1(C)[OH:6]
product: CC(/[CH:4]=C1/C[OH+:3][BH2-:1][CH2:2]1)[C:5](C)=[O:6]
bonds: broken C4–C5, O6–H7; formed B1–O3, C2–H7
reaction energy: -108 ± 3 kJ/mol
barrier: 82 ± 3 kJ/mol

reactant: C[C@H]1[C@H](/[C:3](C[OH:4])=[CH:2]/[BH2:1])[C@]1(C)[OH:5]
product: C[C@H]1[C@H]2[C@]1(C)[OH+:5][BH2-:1][CH2:2][C@@:3]21C[O:4]1
bonds: broken O4–H6; formed B1–O5, C2–H6, C3–O4
reaction energy: +16 ± 3 kJ/mol
barrier: 251 ± 3 kJ/mol

reactant: B/C=C(\CO)[C@H]1[C@H](C)[C@@:1]1([CH3:2])[OH:3]
product: B/C=C(\CO)[C@H]1[C@H](C)[C:1]1=[CH2:2].[OH2:3]
bonds: broken C1–O3, C2–H4; formed O3–H4
reaction energy: +112 ± 3 kJ/mol
barrier: 337 ± 3 kJ/mol

reactant: B/C=C(\CO)[C@H]1[C@H](C)[C@@:1]1([CH3:2])[OH:3]
product: B/C=C(\CO)[C@H]1[C@H](C)[C:1]1=[O:3].[CH4:2]
bonds: broken C1–C2, O3–H4; formed C2–H4
reaction energy: +108 ± 3 kJ/mol
barrier: 415 ± 3 kJ/mol

* * *

reactant: CC1([C:2](CCO)([BH2:1])[F:3])CC1
product: CC1([CH:2](CCO)[BH:1][F:3])CC1
bonds: broken B1–H4, C2–F3; formed B1–F3, C2–H4
reaction energy: -224 ± 3 kJ/mol
barrier: 44 ± 3 kJ/mol

reactant: C[C:3]1([C:2](F)(CCO)[BH2:1])C[CH2:4]1
product: C/[C:3](C[CH2:4][BH2:1])=[C:2](\F)CCO
bonds: broken B1–C2, C3–C4; formed B1–C4
reaction energy: -43 ± 3 kJ/mol
barrier: 57 ± 3 kJ/mol

reactant: CC1(C(F)([BH2:1])[CH2:2][CH2:3][OH:4])CC1
product: CC1(C(F)([BH2-:1][O+:4]=[CH2:3])[CH3:2])CC1
bonds: broken C2–C3, O4–H5; formed B1–O4, C2–H5
reaction energy: -10 ± 3 kJ/mol
barrier: 393 ± 3 kJ/mol

reactant: BC(F)(C1(C)CC1)[CH2:1][CH2:2][OH:3]
product: BC(F)(C1(C)CC1)[CH3:1].[CH2:2]=[O:3]
bonds: broken C1–C2, O3–H4; formed C1–H4
reaction energy: +73 ± 3 kJ/mol
barrier: 405 ± 3 kJ/mol

* * *

reactant: O=C(CC[C:1]#[N+][BH3-:3])[OH:2]
product: O=C1CC[C:1](=N[BH2:3])[O:2]1.[H:4][H:5]
bonds: broken O2–H4, B3–H5; formed C1–O2, H4–H5
reaction energy: +62 ± 2 kJ/mol
barrier: 159 ± 3 kJ/mol

reactant: O=C(CC[C:1]#[N+][BH3-:3])[OH:2]
product: O=C1CC/[C:1](=N/[BH2:3])[O:2]1.[H:4][H:5]
bonds: broken O2–H4, B3–H5; formed C1–O2, H4–H5
reaction energy: +63 ± 2 kJ/mol
barrier: 159 ± 3 kJ/mol

reactant: O[C:2](CC[C:1]#[N+][BH3-:4])=[O:3]
product: O[CH:2]1CC[C:1](=N[BH2:4])[O:3]1
bonds: broken B4–H5; formed C1–O3, C2–H5
reaction energy: -58 ± 2 kJ/mol
barrier: 243 ± 2 kJ/mol

reactant: [BH3-][N+]#CC[CH2:1]C(O)=[O:2]
product: [BH3-][N+]#CC[CH:1]=C(O)[OH:2]
bonds: broken C1–H3; formed O2–H3
reaction energy: +101 ± 2 kJ/mol
barrier: 305 ± 2 kJ/mol

reactant: O=[C:2](CCC#[N+:1][BH3-:4])[OH:3]
product: O=[C:2](CCC#[N:1])[BH2:4].[OH2:3]
bonds: broken N1–B4, C2–O3, B4–H5; formed C2–B4, O3–H5
reaction energy: +114 ± 2 kJ/mol
barrier: 369 ± 2 kJ/mol

* * *

reactant: C1NC1[CH:1]=[O:2].c1cc[cH:4]c([OH:3])c1
product: C1=CC(=[O:3])[C@H:4]([C@H:1]([C@H]2CN2)[OH:2])C=C1
bonds: broken O3–H5; formed C1–C4, O2–H5
reaction energy: +11 ± 4 kJ/mol
barrier: 91 ± 4 kJ/mol

reactant: C1NC1[CH:1]=[O:2].c1cc[cH:4]c([OH:3])c1
product: C1=CC(=[O:3])[C@@H:4]([C@H:1]([C@H]2CN2)[OH:2])C=C1
bonds: broken O3–H5; formed C1–C4, O2–H5
reaction energy: +12 ± 4 kJ/mol
barrier: 92 ± 4 kJ/mol

reactant: O=[CH:1]C1CN1.O[c:2]1cc[cH:3]cc1
product: O=[C:1](C1CN1)[C:2]1(O)C=C[CH2:3]C=C1
bonds: broken C1–H4; formed C1–C2, H4–C3
reaction energy: +21 ± 4 kJ/mol
barrier: 239 ± 4 kJ/mol

reactant: O=CC1C[NH:1]1.Oc1ccc[cH:2][cH:3]1
product: O=C[C@H]1C[N:1]1[C@H:2]1C=CC=C(O)[CH2:3]1
bonds: broken N1–H4; formed N1–C2, H4–C3
reaction energy: +67 ± 4 kJ/mol
barrier: 301 ± 4 kJ/mol

* * *

reactant: C=C[CH:4]=[CH2:3].Cl[c:2]1cc[c:1](C2CN2)cc1
product: C=C[C@H:4]1[C@@:2]2(Cl)C=C[C@:1]([C@H]3CN3)(C=C2)[CH2:3]1
bonds: formed C1–C3, C2–C4
reaction energy: +21 ± 4 kJ/mol
barrier: 147 ± 4 kJ/mol

* * *

reactant: C1NC1[CH:1]=[CH2:2].[PH3:3]
product: C1N[C@@H]1[C@H:1]([CH3:2])[PH2:3]
bonds: broken P3–H4; formed C1–P3, C2–H4
reaction energy: -105 ± 2 kJ/mol
barrier: 189 ± 2 kJ/mol

reactant: C1NC1[CH:1]=[CH2:2].[PH3:3]
product: C1NC1[CH2:1][CH2:2][PH2:3]
bonds: broken P3–H4; formed C1–H4, C2–P3
reaction energy: -102 ± 2 kJ/mol
barrier: 204 ± 2 kJ/mol